Lowest calculated barriers found (gas phase, electronic energies; relative to separate molecules; machine-learned potential)

Reactant: C#C[SiH3].C=CC(=C)OC
Product: COC1=CCC=C([SiH3])C1
Reaction energy: -52.3 ± 0.6 kcal/mol
Barrier: 23.9 ± 0.6 kcal/mol

Reactant: C#C[SiH3].C=CC(=C)OC
Product: C#C[SiH2]C/C=C(\C)OC
Reaction energy: -30.5 ± 0.6 kcal/mol
Barrier: 35.1 ± 0.6 kcal/mol

Reactant: C#C[SiH3].C=CC(=C)OC
Product: C#C[SiH2]C/C(=C/C)OC
Reaction energy: -27.9 ± 0.6 kcal/mol
Barrier: 48.9 ± 0.6 kcal/mol


Reactant: C#C.C=CC(=C)OC
Product: COC1=CCC=CC1
Reaction energy: -60.4 ± 0.3 kcal/mol
Barrier: 26.4 ± 0.3 kcal/mol

Reactant: C#C.C=CC(=C)OC
Product: C=C=C(CC=C)OC
Reaction energy: -21.5 ± 0.3 kcal/mol
Barrier: 43.1 ± 0.3 kcal/mol

Reactant: C#C.C=CC(=C)OC
Product: C#CC(C)(C=C)OC
Reaction energy: -19.3 ± 0.3 kcal/mol
Barrier: 62.2 ± 0.3 kcal/mol

Reactant: C#C.C=CC(=C)OC
Product: C#CC/C(=C/C)OC
Reaction energy: -21.7 ± 0.3 kcal/mol
Barrier: 63.0 ± 0.3 kcal/mol

Reactant: C#C.C=CC(=C)OC
Product: C#CCCC(=C)OC
Reaction energy: -26.0 ± 0.3 kcal/mol
Barrier: 85.5 ± 0.3 kcal/mol


Reactant: C#Cc1ccncc1.C=CC(=C)OC
Product: COC1=CCC=C(c2ccncc2)C1
Reaction energy: -60.2 ± 1.0 kcal/mol
Barrier: 24.6 ± 1.0 kcal/mol

Reactant: C#Cc1ccncc1.C=CC(=C)OC
Product: C#CC1=CC=N[C@H]2CC(OC)=CC[C@@H]12
Reaction energy: -9.8 ± 1.0 kcal/mol
Barrier: 35.7 ± 1.0 kcal/mol

Reactant: C#Cc1ccncc1.C=CC(=C)OC
Product: C#C[C@]1(C[C@@H](C=C)OC)C=C=NC=C1
Reaction energy: 61.4 ± 1.0 kcal/mol
Barrier: 107.7 ± 1.0 kcal/mol